Addition, calculated reaction energy (gas phase, electronic energies; relative to separate molecules; closed-shell steps only; ±4 kJ/mol)

reaction energy in kJ/mol
CN/C=C\ON.NC1C=CSS1>>C/N=C/[C@H](ON)[C@H]1C[C@H](N)SS1  -105
C=COC(=S)Cl.OCOCSS>>S=C(Cl)OCCOCOCSS  -66
C=C(C)C1NS1.FC1=NCC1>>C=C(C[C@]1(F)CCN1)[C@H]1NS1  -92
CC(=O)C(F)Cl.O=NCCCO>>C[C@](O)(O/N=C\CCO)[C@@H](F)Cl  -121
C=C(F)OC#N.CC(=O)SS>>C=C(OCC(F)OC#N)SS  3
C/C(Cl)=C/SS.CC(Cl)C1=NN1>>C/C(Cl)=C1/NN1C(C)(Cl)CSS  -88
C=C(C#N)CCl.C[SiH2]C1CO1>>N=C=C(CCl)CC[SiH2]C1CO1  11
C#CC1=NON1.CS/C(S)=C/S>>C=C(C1=NON1)C(S)(C=S)SC  -152
CNCSNO.NOC1=COC1>>CNCSNO[C@H]1OC[C@@H]1ON  -151
B/N=C(\Cl)CC.N#CC([SiH3])Br>>B=N[C@](Cl)(CC)/N=C/[C@H]([SiH3])Br  -27